Easiest reactions found, calculated (gas phase, electronic energies; reactants and products apart; closed-shell steps only)

reaction, barrier, reaction energy (kJ/mol)
N=C/C=C\C#CN >> NC1=C=CC=CN1  92 ± 2  -49 ± 2
N=C/C=C\C#CN >> N=C=C=CCC=N  290 ± 2  30 ± 2
N=C/C=C\C#CN >> N=C1CC=C=C1N  318 ± 9  44 ± 2
CCN=C=CF.NC1(CO)CN1 >> CC/N=C(/CF)OCC1(N)CN1  160 ± 4  -152 ± 4
CCN=C=CF.NC1(CO)CN1 >> CC/N=C(/CF)[C@@H]1N[C@@]1(N)CO  277 ± 4  -167 ± 4
Br[C@@H]1OC[C@@H]2CCN1O2 >> OC1CCN=C(Br)OC1  248 ± 9  -119 ± 3
Br[C@@H]1OC[C@@H]2CCN1O2 >> C=NC(Br)OCC(=C)O  320 ± 3  -34 ± 3
C=CC=C.N=CCO >> OCC1CC=CCN1  98 ± 2  -134 ± 2
C=CC=C.N=CCO >> C=CC(C)N/C=C\O  147 ± 2  -68 ± 2
C=CC=C.N=CCO >> C=CCCN/C=C\O  164 ± 2  -55 ± 2
C=CC=C.N=CCO >> C=C=CCC(N)CO  193 ± 2  -27 ± 2
C=CC=C.N=CCO >> C=CCC/N=C\CO  220 ± 2  -40 ± 2
C#N.CP(C)C=N >> CP(C)C1N=CN1  280 ± 2  5 ± 2
CC1C=CCC(=O)N1 >> CC1C=CCC(O)=N1  178 ± 2  38 ± 2
CC1C=CCC(=O)N1 >> CC1C=CC=C(O)N1  271 ± 2  80 ± 2
CC1C=CCC(=O)N1 >> C=C/C=C\CC(=N)O  289 ± 2  106 ± 2
CC1C=CCC(=O)N1 >> C.O=c1cccc[nH]1  308 ± 2  11 ± 2
CC1C=CCC(=O)N1 >> C/C=C/C1CC(=N)O1  311 ± 3  146 ± 2
CC1C=CCC(=O)N1 >> CC1C=CC=C([O-])[NH2+]1  314 ± 2  139 ± 2
CC1C=CCC(=O)N1 >> CC(=N)/C=C\CC=O  346 ± 2  125 ± 2
CC1C=CCC(=O)N1 >> C=C/C=C\CC(N)=O  362 ± 2  59 ± 2
CNC(C)C(=O)C(=S)Cl >> CC1C(=O)C(=S)N1C.Cl  64 ± 3  -2 ± 3
CNC(C)C(=O)C(=S)Cl >> CC(NCCl)C(=O)C=S  190 ± 3  0 ± 3
CNC(C)C(=O)C(=S)Cl >> CN/C(C)=C(/O)C(=S)Cl  283 ± 3  -48 ± 3
C=NC(O)(C=O)CCl >> C/N=C(\O)CCl.[C-]#[O+]  179 ± 2  -31 ± 2
C=NC(O)(C=O)CCl >> C=NC(O)C(=O)CCl  185 ± 2  -4 ± 2
C=NC(O)(C=O)CCl >> C#N.O/C=C(\O)CCl  210 ± 2  46 ± 2
C=NC(O)(C=O)CCl >> C#N.O/C=C(/O)CCl  219 ± 2  66 ± 2
C=NC(O)(C=O)CCl >> OC1=NCOC1CCl  235 ± 2  -61 ± 2
C=NC(O)(C=O)CCl >> C=NC(=O)CC=O.Cl  251 ± 2  15 ± 2
C=NC(O)(C=O)CCl >> C=NC(=O)CCl.[C-]#[O+].[H][H]  300 ± 3  101 ± 2
C=NC(O)(C=O)CCl >> C=N.O=CC(=O)CCl  383 ± 2  88 ± 2
C=NC(O)(C=O)CCl >> C=NC(=O)C=O.CCl  391 ± 2  69 ± 2